Computed reactions, easiest found (electronic energies, gas phase; products apart)

reactant: C[C@@H]1N[C@H]1[C@@H](Br)[SiH2]N
product: CC(/C=C/Br)N[SiH2]N
reaction energy: -20.7 ± 0.6 kcal/mol
barrier: 27.7 ± 0.6 kcal/mol

reactant: C[C@@H]1N[C@H]1[C@@H](Br)[SiH2]N
product: CC(N)/C=C(\Br)[SiH2]N
reaction energy: -9.0 ± 0.6 kcal/mol
barrier: 61.3 ± 0.6 kcal/mol

reactant: C[C@@H]1N[C@H]1[C@@H](Br)[SiH2]N
product: Br.C[C@@H]1N[C@H]1/C=[SiH]/N
reaction energy: +39.9 ± 0.6 kcal/mol
barrier: 62.0 ± 2.1 kcal/mol

reactant: C[C@@H]1N[C@H]1[C@@H](Br)[SiH2]N
product: Br.CC1N/C1=C\[SiH2]N
reaction energy: +28.0 ± 0.6 kcal/mol
barrier: 62.1 ± 0.6 kcal/mol

reactant: C[C@@H]1N[C@H]1[C@@H](Br)[SiH2]N
product: CC/N=C/C(Br)[SiH2]N
reaction energy: -9.3 ± 0.6 kcal/mol
barrier: 68.7 ± 0.6 kcal/mol

reactant: C[C@@H]1N[C@H]1[C@@H](Br)[SiH2]N
product: C=C[C@@H](N)[C@@H](Br)[SiH2]N
reaction energy: -6.0 ± 0.6 kcal/mol
barrier: 71.2 ± 0.6 kcal/mol

reactant: C[C@@H]1N[C@H]1[C@@H](Br)[SiH2]N
product: C[C@@H]1N[C@H]1CBr.N=[SiH2]
reaction energy: +53.9 ± 0.6 kcal/mol
barrier: 90.6 ± 0.6 kcal/mol